Calculated relative energies of isomers, kcal/mol (gas phase, no zero-point energy; best shapes found; from a machine-learned potential, ±0.6 kcal/mol)

| isomer | energy |
|---|---|
| FC(Cl)C1=NCCC1 | 0.0 |
| F/C(Cl)=C1\CCCN1 | 9.2 |
| C=N/C(=C\C)C(F)Cl | 21.6 |

---

| isomer | energy |
|---|---|
| C=C/C(F)=C(/C)C(=O)F | 0.0 |
| C=C1OC(F)C(C)=C1F | 10.1 |
| C=C=C(F)C(C)C(=O)F | 22.8 |
| C=C1[C@H](F)[C@@]1(C)C(=O)F | 25.8 |
| C=C=C(F)/C(C)=C(\O)F | 38.7 |
| C#C[C@]1(F)[C@@H](C)[C@@]1(O)F | 56.5 |
| C/C=C(\F)OCC#CF | 71.5 |

---

| isomer | energy |
|---|---|
| CC[C@](Cl)(C(=O)S)[C@H](C)O | 0.0 |
| CC[C@](Cl)(C(O)=S)[C@H](C)O | 5.3 |
| CC[C@@]1(Cl)[C@H](C)O[C@]1(O)S | 18.8 |
| CC[C@@]1(Cl)[C@H](C)OS[C@H]1O | 23.6 |

---

| isomer | energy |
|---|---|
| N=C/C=C\N=C(/S)Cl | 0.0 |
| S=C(Cl)N1CC=CN1 | 6.2 |
| N=CC1CN1C(=S)Cl | 12.9 |
| C=C/C=[NH+]\N=C(/[S-])Cl | 13.8 |